Easiest reactions found, calculated (gas phase, electronic energies; products apart; closed-shell steps only)

From CCC(O)OC(=C=C=S)NO
* CCC=O.O=C(C=C=S)NO, reaction energy -22 ± 3 kJ/mol   barrier 70 ± 3 kJ/mol
* CCC(O)OC(=C=C=[SH+])N[O-], reaction energy 51 ± 3 kJ/mol   barrier 149 ± 3 kJ/mol  ([1,6] hydrogen shift)
* CCC(O)OC#CC=S.N=O, reaction energy 227 ± 3 kJ/mol   barrier 287 ± 3 kJ/mol

From CCCCC(C)(Br)OF
* CCCCC(C)(F)OBr, reaction energy -205 ± 3 kJ/mol   barrier 98 ± 3 kJ/mol
* Br.C=C(CCCC)OF, reaction energy 93 ± 3 kJ/mol   barrier 178 ± 3 kJ/mol  (loss of hydrogen bromide)
* CCCCOC(C)(F)Br, reaction energy -312 ± 3 kJ/mol   barrier 179 ± 3 kJ/mol

From CC[C@@H](C)[C@@H](O)CO
* CC/C(C)=C/CO.O, reaction energy 55 ± 1 kJ/mol   barrier 320 ± 1 kJ/mol  (loss of water)
* C=C(O)C(C)CC.O, reaction energy 26 ± 1 kJ/mol   barrier 324 ± 1 kJ/mol  (loss of water)
* CCCC.O=CCO, reaction energy 59 ± 1 kJ/mol   barrier 372 ± 1 kJ/mol
* C[C@@H]1CCC[C@@H]1O.O, reaction energy -15 ± 1 kJ/mol   barrier 419 ± 1 kJ/mol  (loss of water)
* C=O.CCC(C)CO, reaction energy 93 ± 1 kJ/mol   barrier 437 ± 1 kJ/mol  (loss of formaldehyde)

From C=C=C(C=C)OCO
* C=CC(=O)C=C.C=O, reaction energy -27 ± 1 kJ/mol   barrier 129 ± 2 kJ/mol  (loss of formaldehyde)
* C=C1CC=C1OCO, reaction energy -27 ± 1 kJ/mol   barrier 157 ± 1 kJ/mol  (ring closure (ring of 4))
* C=CC#CC.O=CO, reaction energy -50 ± 1 kJ/mol   barrier 199 ± 1 kJ/mol  (loss of formic acid)
* C#C/C(=C\C)OCO, reaction energy 9 ± 1 kJ/mol   barrier 203 ± 1 kJ/mol  ([1,5] hydrogen shift)
* C=C=C(O)C=C.C=O, reaction energy 69 ± 1 kJ/mol   barrier 213 ± 1 kJ/mol  (loss of formaldehyde)
* C=CC1=C(C)OCO1, reaction energy -109 ± 1 kJ/mol   barrier 260 ± 1 kJ/mol